Calculated reaction energies (gas phase, no zero-point energy; relative to separate molecules; ±0.8 kcal/mol)

product, reaction energy (kcal/mol)

**C=C1CCC1P.CC1C=C(S)C1**
C[C@@H]1CC(=S)[C@@H]1[C@@]1(C)CC[C@H]1P	-31
CC1=C[C@@](S)(C[C@H]2CC[C@@H]2P)C1	-26